[R]C=CN(C)C with methanethiol (addition): calculated barriers against R (gas phase, electronic energies; relative to separate molecules; closed-shell steps only; lowest routes found; ±3 kJ/mol)

R = aminomethyl: CN(C)/C=C/CN.CS → CN(C)C(CS)CCN

| R | barrier (kJ/mol) | reaction energy (kJ/mol) |
|---|---|---|
| silyl | 271 | -63 |
| aminomethyl | 274 | -69 |
| methylthio | 277 | -64 |
| vinyl | 293 | -46 |
| cyano | 301 | -55 |